Computed reactions, easiest found (electronic energies, gas phase; relative to separate molecules; products apart, ions in contact; closed-shell steps only)

reaction, barrier, reaction energy (kcal/mol)
C#COC(N)=C=C(Cl)CC>>C#COC(=N)C#CCC.Cl  15.1 ± 0.7  +5.0 ± 0.7
C#COC(N)=C=C(Cl)CC>>C=C=O.CCC(Cl)=C=C=N  24.3 ± 0.7  -17.6 ± 0.7
C/C=C/C(=C=O)CCCO>>C/C=C/C1CCCOC1=O  46.5 ± 0.4  -26.9 ± 0.4
C/C=C/C(=C=O)CCCO>>CC1CC(=C=O)CCCO1  61.4 ± 0.4  -7.8 ± 0.4
C/C=C/C(=C=O)CCCO>>CC/C=C1/C(=O)C1CCO  68.8 ± 0.4  +27.4 ± 0.4
O=C(F)C1PC1=S>>O/C(F)=C\P=C=S  26.5 ± 0.6  +4.8 ± 0.5
O=C(F)C1PC1=S>>O=C(F)/C=C1\PS1  27.0 ± 2.1  -21.0 ± 0.5
O=C(F)C1PC1=S>>O=C(F)/C=C1/PS1  27.5 ± 2.1  -20.6 ± 0.5
O=C(F)C1PC1=S>>O=C(F)[C@H]1[C@@H]2SP21  30.6 ± 2.1  -19.8 ± 0.5
O=C(F)C1PC1=S>>F.[O+]#CC=P#C[S-]  39.2 ± 0.6  +12.8 ± 0.5
CC(O)(S)C1=NN1>>CC1(O)SNC1=N  21.1 ± 2.1  -41.3 ± 0.5
CC(O)(S)C1=NN1>>CC(O)([S-])C1=N[NH2+]1  21.8 ± 0.5  +15.2 ± 0.5
CC(O)(S)C1=NN1>>CC(=O)S.N#CN  24.3 ± 2.1  -54.6 ± 0.5
CC(O)(S)C1=NN1>>CC(=O)C1=NN1.S  46.5 ± 0.5  +10.6 ± 0.5
CC(C)CP(#[N+][O-])C(C)N>>CC(C)C/P=N/O.CC=N  25.0 ± 2.1  +11.1 ± 2.1
C[C@]1(ON)CO[C@H]1N>>C/C(=C/N)ON.C=O  43.2 ± 0.6  +17.2 ± 0.6
C[C@]1(ON)CO[C@H]1N>>CC(C=N)(CO)ON  58.1 ± 0.6  -7.1 ± 0.6
C[C@]1(ON)CO[C@H]1N>>C=C(C)ON.NC=O  58.3 ± 0.6  -8.3 ± 0.6
C[C@]1(ON)CO[C@H]1N>>C[C@@]1([C@H](N)O)CNO1  73.2 ± 0.6  -4.6 ± 0.6
C[C@]1(ON)CO[C@H]1N>>C=C1COC1N.NO  79.0 ± 0.6  +23.7 ± 0.6
CCC(=C=O)C(C)N>>C/C=C(/CC)C(N)=O  40.6 ± 0.6  -23.2 ± 0.6
CCC(=C=O)C(C)N>>CC=N.CCC#CO  49.0 ± 0.6  +48.3 ± 0.6
CCC(=C=O)C(C)N>>C=CN.CCC#CO  59.9 ± 0.6  +51.3 ± 0.6
CCC(=C=O)C(C)N>>CC/C(=C\N)C(C)=O  60.7 ± 0.6  -16.3 ± 0.6
CCC(=C=O)C(C)N>>CC(N)C1(C=O)CC1  63.6 ± 2.1  +2.7 ± 0.6
CCC(=C=O)C(C)N>>C=CC(=C=O)CC.N  72.4 ± 0.6  +12.8 ± 0.6
CN1C=C1C/C=C\CO>>C/N=C1/C[C@H]2[C@@H](CO)[C@@H]12  25.3 ± 0.8  -47.0 ± 0.6
CN1C=C1C/C=C\CO>>CN1C[C@]12C[C@H]2/C=C\O  37.8 ± 0.6  -29.6 ± 0.6
CN1C=C1C/C=C\CO>>C=[N+]1C[C-]1C/C=C\CO  52.4 ± 0.7  +3.2 ± 0.6
CN1C=C1C/C=C\CO>>C[NH+]1C=C1[CH-]/C=C\CO  53.2 ± 0.6  +6.8 ± 0.7
C/C=C(\N=O)C(N)ONC>>C=C/C(=N\O)C(N)ONC  24.4 ± 0.7  -12.8 ± 0.7
C/C=C(\N=O)C(N)ONC>>CNOC(N)C1=NOCC1  58.4 ± 0.7  -22.5 ± 0.7
CBC=C=NN.Fn1sccc1=S>>C[BH-](C=C=NN)[N+]1(F)SC=CC1=S  -4.9 ± 0.9  -6.5 ± 1.0
CBC=C=NN.Fn1sccc1=S>>C#CN=[NH2+].CBF.[S-]c1ccsn1  9.4 ± 0.9  -42.0 ± 2.2
CBC=C=NN.Fn1sccc1=S>>CBC=C=NNC1(S)C=CSN1F  32.6 ± 1.0  -8.8 ± 0.9
FCC1=C2NC12.O=CC1(F)NS1>>O=C[C@]1(F)SN1[C@H]1NC=C1CF  10.1 ± 0.8  -67.2 ± 0.8
O=CC#C/C(=N/S)NO>>O=CC#C/C(N[S-])=[NH+]/O  47.5 ± 0.7  +2.4 ± 0.6
O=CC#C/C(=N/S)NO>>O=C=C=C=C(NO)NS  51.6 ± 0.6  +15.3 ± 0.6